Computed reactions, easiest found (electronic energies, gas phase; reactants and products apart; closed-shell steps only)

C=CC(=O)O.C=CC=C
* O=C(O)C1CC=CCC1, activation energy 18.4 ± 0.4 kcal/mol   ΔE -43.6 ± 0.4 kcal/mol  ([4+2] cycloaddition)
* C=CC(=O)OC(C)C=C, activation energy 35.8 ± 0.4 kcal/mol   ΔE -13.8 ± 0.4 kcal/mol  (addition)
* C=CC1(O)CC=CCO1, activation energy 40.6 ± 0.4 kcal/mol   ΔE -6.3 ± 0.4 kcal/mol  ([4+2] cycloaddition)

C#[N+][O-].C=CC(N)=O
* NC(=O)C1CC=NO1, activation energy 8.9 ± 0.6 kcal/mol   ΔE -48.2 ± 0.6 kcal/mol  ([3+2] cycloaddition)
* NC(=O)C1C=NOC1, activation energy 11.2 ± 0.6 kcal/mol   ΔE -43.8 ± 0.6 kcal/mol  ([3+2] cycloaddition)
* C=CC(=N)O/C=N\O, activation energy 12.8 ± 0.6 kcal/mol   ΔE -13.6 ± 0.6 kcal/mol  (addition)
* C=CC1(N)OC=NO1, activation energy 19.7 ± 0.6 kcal/mol   ΔE -20.8 ± 0.6 kcal/mol  ([3+2] cycloaddition)
* NC1=CCON=CO1, activation energy 30.1 ± 0.6 kcal/mol   ΔE -5.9 ± 0.6 kcal/mol  ([4+3] cycloaddition)

CC(CN)c1ccc(N)cc1
* CC(CN)C1=CCC(=N)C=C1, activation energy 81.1 ± 0.8 kcal/mol   ΔE 26.9 ± 0.8 kcal/mol  (hydrogen shift)
* C[C@H]1CN[C@@H]2C=C(N)C=C[C@@H]12, activation energy 87.0 ± 2.1 kcal/mol   ΔE 28.7 ± 0.8 kcal/mol
* C=N.CCc1ccc(N)cc1, activation energy 102.0 ± 0.8 kcal/mol   ΔE 23.2 ± 0.8 kcal/mol
* C[C@H]1CN[C@@]2(N)C=CC1=CC2, activation energy 114.3 ± 0.8 kcal/mol   ΔE 59.1 ± 0.8 kcal/mol

C=Cc1cccs1.C=[N+](C)[O-]
* CN1CCC(c2cccs2)O1, activation energy 13.1 ± 0.8 kcal/mol   ΔE -29.2 ± 0.8 kcal/mol  ([3+2] cycloaddition)
* CN1CC(c2cccs2)CO1, activation energy 14.2 ± 0.8 kcal/mol   ΔE -27.9 ± 0.8 kcal/mol  ([3+2] cycloaddition)
* C=CC1=[S+]C=CC1CN(C)[O-], activation energy 22.6 ± 2.1 kcal/mol   ΔE 20.8 ± 2.2 kcal/mol  (addition)
* C=CC1=C[C@H]2CN(C)O[C@H]2S1, activation energy 22.7 ± 0.8 kcal/mol   ΔE -13.8 ± 0.8 kcal/mol  ([3+2] cycloaddition)
* C=CC1=CC=CS1=O.C=NC, activation energy 54.6 ± 0.8 kcal/mol   ΔE 6.0 ± 0.8 kcal/mol  (substitution at oxygen)

NCC(S)C[SiH3]
* SC1CN[SiH2]C1.[H][H], activation energy 52.6 ± 0.4 kcal/mol   ΔE 0.1 ± 0.4 kcal/mol  (loss of hydrogen)
* CC(S)CN[SiH3], activation energy 58.5 ± 0.4 kcal/mol   ΔE -12.9 ± 0.4 kcal/mol
* NC/C=C/[SiH3].S, activation energy 65.5 ± 0.4 kcal/mol   ΔE 20.8 ± 0.4 kcal/mol  (loss of hydrogen sulfide)
* N/C=C\C[SiH3].S, activation energy 67.8 ± 0.4 kcal/mol   ΔE 15.7 ± 0.4 kcal/mol  (loss of hydrogen sulfide)
* CN.[SiH3]CC=S, activation energy 75.4 ± 0.4 kcal/mol   ΔE 22.8 ± 0.4 kcal/mol  (loss of methylamine)
* NCC(=S)C[SiH3].[H][H], activation energy 76.8 ± 0.4 kcal/mol   ΔE 30.2 ± 0.4 kcal/mol  (loss of hydrogen)
* C[SiH3].NCC=S, activation energy 80.0 ± 0.4 kcal/mol   ΔE 21.1 ± 0.4 kcal/mol

C=CC(F)F.C=COC
* COCCCC=C(F)F, activation energy 38.9 ± 0.6 kcal/mol   ΔE -17.5 ± 0.6 kcal/mol  (addition)
* COC(C)CC=C(F)F, activation energy 44.8 ± 0.6 kcal/mol   ΔE -20.1 ± 0.6 kcal/mol  (addition)
* CO[C@H]1CC[C@@H](F)[C@@H]1F, activation energy 95.3 ± 0.7 kcal/mol   ΔE -33.1 ± 0.6 kcal/mol

CC(=O)N/C=C/C=[N+]=[N-]
* CC(=O)NC1C=CN=N1, activation energy 22.3 ± 0.6 kcal/mol   ΔE -7.4 ± 0.6 kcal/mol  (ring closure (ring of 5))

C=CCl.F
* CC(F)Cl, activation energy 49.4 ± 0.3 kcal/mol   ΔE -17.4 ± 0.3 kcal/mol  (addition)
* FCCCl, activation energy 53.5 ± 0.3 kcal/mol   ΔE -13.0 ± 0.3 kcal/mol  (addition)
* C=CF.Cl, activation energy 62.2 ± 0.3 kcal/mol   ΔE 4.7 ± 0.3 kcal/mol
* F/C=C/Cl.[H][H], activation energy 105.9 ± 0.3 kcal/mol   ΔE 26.9 ± 0.3 kcal/mol

CC#CC(S)[SiH2]C
* C/C=C1/SC1[SiH2]C, activation energy 57.1 ± 0.5 kcal/mol   ΔE -8.8 ± 0.5 kcal/mol
* C[SiH2]C=C=C(C)S, activation energy 59.1 ± 2.1 kcal/mol   ΔE -3.4 ± 0.5 kcal/mol  ([1,3] shift of a group)
* CC#CC[SiH](C)S, activation energy 59.9 ± 0.5 kcal/mol   ΔE -30.1 ± 0.5 kcal/mol
* C=[SiH2].CC=C=CS, activation energy 62.0 ± 0.5 kcal/mol   ΔE 54.5 ± 0.5 kcal/mol
* C=C=C=C[SiH2]C.S, activation energy 68.1 ± 0.5 kcal/mol   ΔE 27.6 ± 0.5 kcal/mol  (loss of hydrogen sulfide)
* CC#CC=S.C[SiH3], activation energy 77.0 ± 0.5 kcal/mol   ΔE 29.0 ± 0.5 kcal/mol
* CC1C[SiH2]C2[SH+][C-]12, activation energy 77.5 ± 2.1 kcal/mol   ΔE 36.8 ± 0.5 kcal/mol

COC(F)(NN(C)C)C(=O)O
* C=O.CN(C)NC(F)=C(O)O, activation energy 74.3 ± 0.8 kcal/mol   ΔE 43.4 ± 0.8 kcal/mol  (loss of formaldehyde)
* COC(F)NN(C)C.O=C=O, activation energy 83.0 ± 0.8 kcal/mol   ΔE -10.6 ± 0.8 kcal/mol  (loss of carbon dioxide)
* C=NC.COC(N)(F)C(=O)O, activation energy 86.4 ± 0.8 kcal/mol   ΔE -6.3 ± 0.8 kcal/mol

CC(CN)CCl
* C=CC.C=N.Cl, activation energy 52.2 ± 0.5 kcal/mol   ΔE 42.0 ± 0.4 kcal/mol
* C=C(C)CN.Cl, activation energy 59.6 ± 0.4 kcal/mol   ΔE 17.8 ± 0.4 kcal/mol  (loss of hydrogen chloride)
* CCC(Cl)CN, activation energy 66.8 ± 0.4 kcal/mol   ΔE -1.6 ± 0.4 kcal/mol
* C=C(C)CCl.N, activation energy 67.5 ± 0.4 kcal/mol   ΔE 14.0 ± 0.4 kcal/mol  (loss of ammonia)
* CC(Cl)CCN, activation energy 76.0 ± 0.4 kcal/mol   ΔE -0.5 ± 0.4 kcal/mol

CC#C[C@H](CN)C[C@H]1CO1
* C=N.CC=C=CCC1CO1, activation energy 53.8 ± 0.7 kcal/mol   ΔE 25.9 ± 0.7 kcal/mol
* CC#CC(CN)CC(C)=O, activation energy 61.3 ± 2.1 kcal/mol   ΔE -27.8 ± 0.7 kcal/mol
* CC#CC(/C=C/CO)CN, activation energy 62.2 ± 0.7 kcal/mol   ΔE -9.1 ± 0.7 kcal/mol
* CC1=C[C@@H](C[C@H]2CO2)CN1, activation energy 80.3 ± 2.1 kcal/mol   ΔE -26.1 ± 0.7 kcal/mol